Calculated relative energies of isomers, kcal/mol (gas phase, no zero-point energy; best shapes found)

| isomer | energy |
|---|---|
| C[Si]1(C)CCCCC1O | 0.0 |
| C[Si](C)(C)C1CCCO1 | 7.1 ± 0.6 |
| C=CCC(O)[Si](C)(C)C | 15.7 ± 0.6 |
| C[C@H]1C[C@H]([Si](C)(C)C)O1 | 22.1 ± 0.6 |

| isomer | energy |
|---|---|
| NC1=NCC(Br)C12CC2 | 0.0 |
| N=C1NCC(Br)C12CC2 | 1.8 ± 0.6 |
| C=C/C(C(=N)N)=C(\C)Br | 6.2 ± 0.6 |
| C=C(Br)C1(C(=N)N)CC1 | 14.5 ± 0.6 |
| CC1(Br)NC(=N)C12CC2 | 17.8 ± 0.6 |
| CC1(Br)N=C(N)C12CC2 | 18.9 ± 0.6 |
| C=C(Br)C1(CC)NC1=N | 37.1 ± 0.7 |

| isomer | energy |
|---|---|
| CN(O)C(=O)C(C)(C)C | 0.0 |
| CO/C(=N/O)C(C)(C)C | 11.1 ± 0.6 |
| C[NH+]([O-])C(=O)C(C)(C)C | 23.7 ± 0.6 |

| isomer | energy |
|---|---|
| C/C(N)=C(/C)O[SiH3] | 0.0 |
| CC(=O)C(C)(N)[SiH3] | 13.5 ± 0.5 |
| C=C(O)C(C)(N)[SiH3] | 24.1 ± 0.5 |
| CC(=[NH2+])C(C)(O)[SiH2-] | 46.4 ± 0.6 |

| isomer | energy |
|---|---|
| C=C1CCC(Br)(C(C)=O)C1 | 0.0 |
| C=C1CCC(Br)(C(=C)O)C1 | 11.0 ± 0.7 |
| C=C1C[C@]2(Br)C[C@H]1[C@]2(C)O | 19.3 ± 0.7 |
| C=C(C)C/C=C(/Br)C(=C)O | 29.1 ± 0.7 |

| isomer | energy |
|---|---|
| CC(=N)CP | 0.0 |
| C=C(N)CP | 3.6 ± 0.3 |
| CC1(N)CP1 | 4.7 ± 0.3 |
| [CH-]=C([NH3+])CP | 74.0 ± 0.3 |

| isomer | energy |
|---|---|
| CC/N=C/PC/C(CC)=N\C | 0.0 |
| C/C=N\CPC/C(CC)=N\C | 0.9 ± 0.8 |
| C/C=C1/CPCN(CC)N1C | 15.5 ± 0.8 |

| isomer | energy |
|---|---|
| CC(=N)C1SCC(=C=O)C1=N | 0.0 |
| C/C(N)=C(/C#N)SCC#CO | 28.4 ± 0.8 |
| C=C=C(O)C(=N)C(=S)C(C)=N | 34.7 ± 0.8 |
| CC(=N)C(=C=N)SCC#CO | 51.0 ± 0.8 |
| CC(=N)C1(SCC#CO)C=N1 | 74.3 ± 0.8 |

| isomer | energy |
|---|---|
| CC(CO)C/N=C(\N)CS | 0.0 |
| C[C@@H](C=O)CN[C@@H](N)CS | 5.3 ± 0.7 |
| C[C@H]1CON([C@@H](N)CS)C1 | 36.9 ± 0.7 |

| isomer | energy |
|---|---|
| C#C[Si]1(S)OC(=C)CC1=S | 0.0 |
| C=C1CC(=S)[Si]2(O1)SC2=C | 5.2 ± 0.7 |
| C#C[Si]1([S-])[O+]=C(C)CC1=S | 11.9 ± 0.7 |
| C#C[Si](=S)OC(=C)CC=S | 14.8 ± 0.7 |
| C#CCC(=S)[Si](O)(S)C#C | 20.0 ± 0.7 |
| O=C1CC=C=[Si](S)C(=S)C1 | 45.8 ± 0.7 |